Isomers, calculated energies in kcal/mol (gas phase, electronic energies; best shapes found; machine-learned potential, ±0.6 kcal/mol)

C=C=CC(F)C(=C)C  0.0
C#CCC/C(C)=C\F  1.6
C#C[C@H]1[C@H](F)C1(C)C  7.6